Partners for O=C=NCCC(=O)O: lowest calculated barriers found (gas phase, no zero-point energy; relative to separate molecules; closed-shell steps only; from a machine-learned potential, ±0.03 eV)

| partner | products | barrier (eV) | reaction energy (eV) |
|---|---|---|---|
| methylborane | CBO/C=N/CCC(=O)O | 0.33 | -1.76 |
| phosphaethene | CPOC(=O)CCN=C=O | 0.62 | -1.40 |
| hydrogen chloride | O=C(O)CC/N=C(/O)Cl | 1.22 | 0.13 |
| ammonia | NC(=O)NCCC(=O)O | 1.28 | -1.04 |
| methanol | COC(=O)NCCC(=O)O | 1.34 | -1.23 |
| hydroxylamine | O=C(O)CC/N=C(/O)NO | 1.42 | -0.13 |
| ethanol | CCOC(=O)NCCC(=O)O | 1.44 | -1.22 |
| dimethylamine | CN(C)C(O)(O)CCN=C=O | 1.52 | -0.02 |
| water | O=C(O)CCNC(=O)O | 1.58 | -1.07 |
| cyclopentadiene | O=C(O)C/C=N/C(=O)C1CC=CC1 | 1.64 | -0.36 |
| 1-methoxybutadiene | CO/C=C\CCC(=O)/N=C/CC(=O)O | 1.64 | -0.41 |
| furan | O=C(O)CCN1C(=O)[C@@H]2C=C[C@H]1O2 | 1.72 | 0.15 |
| 1,3-butadiene | O=C(O)CCN1CC=CCC1=O | 1.86 | -1.46 |
| phosphine | O=CN(P)CCC(=O)O | 2.45 | -0.78 |
| N,N-dimethylvinylamine | CN(C)CCOC(=O)CCN=C=O | 2.59 | -0.41 |
| nitrone | CN(CN=C=O)OCCC(=O)O | 2.93 | -0.54 |